Lowest calculated barriers found (electronic energies, gas phase; reactants and products apart)

Reactions of C[BH-](C)/[NH+]=C/CC#N
→ CBNC(C)CC#N: barrier 38.9 ± 0.6 kcal/mol   ΔE = -33.9 ± 0.6 kcal/mol  ([1,3] shift of a group)
→ CB(C)/N=C/CC#N.[H][H]: barrier 43.4 ± 0.6 kcal/mol   ΔE = 2.1 ± 0.6 kcal/mol  (loss of hydrogen)
→ C.CBN=CCC#N: barrier 48.5 ± 0.6 kcal/mol   ΔE = -4.0 ± 0.6 kcal/mol  (loss of methane)
→ C=CNBC.CC#N: barrier 107.6 ± 0.6 kcal/mol   ΔE = -12.6 ± 0.6 kcal/mol

---

Reactions of C=C1C=CC=N1.ClC1CONS1
→ ClC1CON(Cc2ccc[nH]2)S1: barrier 17.1 ± 0.8 kcal/mol   ΔE = -33.1 ± 0.8 kcal/mol  (addition)

---

Reactions of C=C(OC)[C@H]1O[C@@H]1F
→ CO/C(C)=C/C(=O)F: barrier 53.5 ± 0.6 kcal/mol   ΔE = -43.0 ± 0.6 kcal/mol
→ C=C(CC(=O)F)OC: barrier 53.5 ± 2.1 kcal/mol   ΔE = -36.4 ± 0.6 kcal/mol
→ C=C(OC)C(F)C=O: barrier 54.0 ± 0.6 kcal/mol   ΔE = -13.0 ± 0.6 kcal/mol
→ COC1=COC(F)C1: barrier 65.7 ± 0.6 kcal/mol   ΔE = -20.4 ± 0.6 kcal/mol  ([1,3] shift of a group)
→ C=C(OC)C(=O)CF: barrier 66.6 ± 2.1 kcal/mol   ΔE = -17.4 ± 0.6 kcal/mol